Calculated reactions (electronic energies, gas phase; products apart; ±0.6 kcal/mol)

CN[C:1]1([Br:2])C(C)(C)[PH:3]1>>CN[C:1]1=[P:3]C1(C)C.[BrH:2]
broken C1-Br2, P3-H4; formed Br2-H4
barrier 21.6 kcal/mol   ΔE = +18.8 kcal/mol

CC1(C)[C:2](Br)([NH:1]C)[PH:3]1>>CC(C)(/[C:2](Br)=[N:1]/C)[PH2:3]
broken N1-H4, C2-P3; formed P3-H4
barrier 39.3 kcal/mol   ΔE = -6.7 kcal/mol